Calculated reactions (gas phase, electronic energies; relative to the pair in contact; products in contact; machine-learned potential, ±0.9 kcal/mol)

C=Cc1ccc(F)[cH:1]c1.[O-][N+]([O-])=[CH2:2]>>C=Cc1ccc(F)[c-:1]c1.O=[N+]([O-])[CH3:2]
broken C1-H3; formed H3-C2
barrier 26.9 kcal/mol   energy change 25.1 kcal/mol